Isomers, calculated energies in kcal/mol (gas phase, no zero-point energy; best shapes found; ±0.6 kcal/mol)

C=C1CC(C(C)=O)O1  0
C#CCC(O)C(C)=O  6
C#CCC(O)C(=C)O  17
C#CC/C(O)=C(/C)O  18
C=C=CO/C(C)=C/O  33
C[C@@]1(O)C=C=C[C@@H]1O  48

O=C(CO)Cc1cccs1  0
OC/C(O)=C\c1cccs1  10
O=C1COC2(CC=CS2)C1  10
O/C=C(/O)Cc1cccs1  13
OC[C@@H]1C=C2SC=C[C@H]2O1  30

CNc1n[nH]cc1CO  0
CNC1=NN=CC1CO  16
CNC1=NNC/C1=C\O  21
CNC1=NNC/C1=C/O  22
CNC1=C(CO)CN=N1  27

C=C1OC(O)CN1C(C)(C)F  0
C=C(OC=O)N(C)C(C)(C)F  3
C=C(O)N(C)C(C)(F)CC=O  13
[CH-]=C(OC=O)[NH+](C)C(C)(C)F  67

CCC(CS)C(C)=O  0
CC/C(CS)=C(\C)O  10
C=C(CC)C(C)(O)S  13

CC1=C(Cl)CCC1=O  0
CC1=C(Cl)CC=C1O  15
CC1=C(O)CC=C1Cl  17
C/C=C(/Cl)C(C)=C=O  30
C/C=C(\Cl)CC=C=O  31